Computed barriers and reaction energies (gas phase, no zero-point energy; relative to separate molecules; ±0.8 kcal/mol)

reactant: C=NC[C:1]#[CH:2].c1c[cH:4]cn[cH:3]1
product: C=NC[C:1]1=[CH:2][C@H:4]2C=C[C@@H:3]1N=C2
bonds: formed C1–C3, C2–C4
barrier: 34.5 kcal/mol
reaction energy: -14.0 kcal/mol